Calculated reactions, lowest barriers found (gas phase, electronic energies; relative to separate molecules; ±0.6 kcal/mol)

From C=C/C=C/CCO.N
→ C/C=C\C(N)CCO: energy change -9.9 kcal/mol, barrier 45.1 kcal/mol  (addition)
→ C=CCC(N)CCO: energy change -12.4 kcal/mol, barrier 53.6 kcal/mol  (addition)
→ NCC/C=C/CCO: energy change -8.7 kcal/mol, barrier 57.8 kcal/mol  (addition)
→ C=CC(N)CCCO: energy change -9.2 kcal/mol, barrier 65.0 kcal/mol  (addition)